Loss of hydrogen: 10 computed examples (gas phase, no zero-point energy; products apart, ions in contact; closed-shell steps only; from a machine-learned potential)

(reaction energy, barrier; kcal/mol)
C=C(O)COCO>>C=C(O)COC=O.[H][H]  9.9 ± 0.3  80.6 ± 0.3
[CH2-]C(N)C#N>>C=C([NH-])C#N.[H][H]  -6.0 ± 0.4  29.4 ± 0.4
CC(C)[SiH2]N>>C[C@@H]1C[Si@H]1N.[H][H]  45.4 ± 0.4  90.5 ± 0.4
C/C(S)=C/CBr>>CC(=S)/C=C\Br.[H][H]  36.1 ± 0.4  62.9 ± 0.5
C=C=C(C)CO>>C=C=C(C)C=O.[H][H]  19.9 ± 0.2  94.2 ± 0.3
C=C(ON)N([SiH3])CC>>C=C1ON[SiH2]N1CC.[H][H]  3.6 ± 0.6  43.6 ± 0.6
O/C=C(/F)CP>>FC1=COPC1.[H][H]  10.3 ± 0.4  69.0 ± 0.4
[BH3-]OC(=[NH2+])CC(=O)O>>BOC(=N)CC(=O)O.[H][H]  15.5 ± 0.6  53.5 ± 0.6
COC/N=C(/C)N>>CO/C=N/C(C)=N.[H][H]  25.4 ± 0.5  57.6 ± 0.5
CC(C)=C(O)CN=O>>C=C(C)C(=O)CN=O.[H][H]  26.3 ± 0.6  65.3 ± 0.6